Calculated barriers (electronic energies, gas phase; relative to separate molecules; machine-learned potential, ±0.6 kcal/mol)

COC(O)C(/N=C\[CH3:1])=[O:2] → COC(O)/C(=N/C=[CH2:1])[OH:2] ([1,5] hydrogen shift): broken C1–H3; formed O2–H3; activation energy 35.8 kcal/mol

C/C=N\C(=O)[CH:1]([OH:2])[O:3]C → C/C=N\C(=O)[CH:1]=[O:2].C[OH:3] (loss of methanol): broken C1–O3, O2–H4; formed O3–H4; activation energy 49.1 kcal/mol

C[CH:3]=[C:4]=S.F/C=C/[CH:2]=[CH2:1] → C[C@@H:3]1[C@H:2](/C=C/F)[CH2:1][C:4]1=S ([2+2] cycloaddition): formed C1–C4, C2–C3; activation energy 16.7 kcal/mol

C[CH:3]=[C:4]=S.F/[CH:2]=C/C=[CH2:1] → C[C@H:3]1[C@@H:2](F)C=C[CH2:1][C:4]1=S ([4+2] cycloaddition): formed C1–C4, C2–C3; activation energy 27.6 kcal/mol

C[CH:3]=[C:4]=S.F/[CH:2]=C/C=[CH2:1] → C[C@@H:3]1[C@@H:2](F)C=C[CH2:1][C:4]1=S ([4+2] cycloaddition): formed C1–C4, C2–C3; activation energy 29.5 kcal/mol

C[CH:3]=[C:4]=S.F/[CH:2]=C/C=[CH2:1] → C[C@@H:3]1[CH2:1]C=C[C@@H:2](F)[C:4]1=S ([4+2] cycloaddition): formed C1–C3, C2–C4; activation energy 29.7 kcal/mol

C=C/[CH:1]=[CH:2]/F.C[CH:3]=C=[S:4] → C=C[CH2:1][CH:2](F)[S:4]C#[C:3]C (addition): broken C3–H5; formed C1–H5, C2–S4; activation energy 33.4 kcal/mol